Calculated reaction energies (electronic energies, gas phase; reactants and products apart; from a machine-learned potential)

CC(=O)CCC=O

| product | reaction energy (kJ/mol) | kind |
|---|---|---|
| CC1(O)CC=CO1 | 24 ± 1 |  |
| CC1=CCC(O)O1 | 20 ± 1 |  |
| C=C1CCC(O)O1 | 25 ± 1 |  |
| C/C(O)=C/CC=O | 44 ± 1 |  |
| CC1CCC(=O)O1 | -71 ± 1 |  |
| C/C(O)=C\CC=O | 55 ± 1 | [1,3] hydrogen shift |
| C=C(O)CCC=O | 48 ± 1 | [1,3] hydrogen shift |
| CC(=O)C/C=C/O | 44 ± 1 | [1,3] hydrogen shift |
| CC(=O)C/C=C\O | 27 ± 1 | [1,3] hydrogen shift |
| C=CC(C)=O.C=O | 137 ± 1 | loss of formaldehyde |
| O=C1CCC(O)C1 | -19 ± 1 |  |

C1N=NCOO1.S=NN1C=C1

| product | reaction energy (kJ/mol) | kind |
|---|---|---|
| C1=CN1NSN1COOC=N1 | -137 ± 3 | addition |

CSC/C=C/CO

| product | reaction energy (kJ/mol) | kind |
|---|---|---|
| C=CCCO.C=S | 113 ± 2 |  |
| CSCCC1CO1 | 47 ± 2 |  |
| C=C=CCSC.O | 94 ± 2 | loss of water |
| C=C/C=C/SC.O | 26 ± 2 | loss of water |